Calculated reactions (gas phase, electronic energies; relative to the pair in contact)

reaction, barrier (kcal/mol)
CC(=O)[O-].CCCC(=O)Cl -> CC(=O)O.CC/C=C(\[O-])Cl | 8.8 ± 0.7
CC(=O)[O-].CCCC(=O)Cl -> CCCOC(C)=O.[C-]#[O+].[Cl-] | 40.5 ± 0.7
C=[O+]C.CC(=O)Cl -> C=[O+]COC(C)Cl | 28.6 ± 0.5
C=[O+]C.CC(=O)Cl -> C/[O+]=C(/C)Cl.C=O | 52.6 ± 0.5
C=[O+]C.CC(=O)Cl -> C=O.CC#[O+].CCl | 55.2 ± 0.5
C=CCC(=O)Cl.O=[N+]=O -> C=CCC#[O+].O=[N+]([O-])Cl | 5.2 ± 0.7
NCC(=O)Cl.[F-] -> F.N/C=C(/[O-])Cl | 3.0 ± 0.4
O=C(Cl)CC1CC1.O=[N+]=O -> O=[N+]([O-])Cl.[O+]#CCC1CC1 | 4.6 ± 0.8
O=C(Cl)Cc1ccc(C(F)(F)F)cc1.[BH4-] -> B.O=CCc1ccc(C(F)(F)F)cc1.[Cl-] | 7.4 ± 1.1
O=C(Cl)Cc1ccc(C(F)(F)F)cc1.[BH4-] -> B.C=C=O.FC(F)(F)c1ccccc1.[Cl-] | 44.9 ± 1.1
O=C(Cl)Cc1ccc(C(F)(F)F)cc1.[BH4-] -> B.Cl.O=[C-]Cc1ccc(C(F)(F)F)cc1 | 56.2 ± 2.3
O=C(Cl)Cc1ccc(C(F)(F)F)cc1.[BH4-] -> O=C(Cl)C[C@@]12[BH2-][C@@H]1C=C(C(F)(F)F)C=C2.[H][H] | 61.1 ± 1.1
O=C(Cl)Cc1ccc(C(F)(F)F)cc1.[BH4-] -> O=C(Cl)CC1=C[C@@H]2[BH2-][C@]2(C(F)(F)F)C=C1.[H][H] | 62.6 ± 1.1
O=C(Cl)Cc1ccc(C(F)(F)F)cc1.[BH4-] -> BO[C-](Cl)Cc1ccc(C(F)(F)F)cc1.[H][H] | 72.0 ± 2.3
CN(C)CC(=O)Cl.[Br-] -> CN(C)CC(=O)Br.[Cl-] | 11.8 ± 0.7
COCCC(=O)Cl.[BH4-] -> B.COCCC=O.[Cl-] | 8.5 ± 0.6
COCCC(=O)Cl.[BH4-] -> BO[C-](Cl)CCOC.[H][H] | 74.0 ± 2.1
COCCC(=O)Cl.[BH4-] -> BOCCC(=O)Cl.[CH3-].[H][H] | 100.3 ± 2.1